C=CC(=O)CCCl with 5 partners: lowest computed barriers found (gas phase, electronic energies; relative to separate molecules; machine-learned potential, ±3 kJ/mol)

phosphaethene: ClCCC1=CCPCO1, barrier 53 kJ/mol, ΔE -124 kJ/mol
1-methoxybutadiene: CO[C@@H]1C=CCC[C@H]1C(=O)CCCl, barrier 69 kJ/mol, ΔE -178 kJ/mol
hydrogen chloride: O/C(=C\CCl)CCCl, barrier 52 kJ/mol, ΔE -39 kJ/mol
furan: O=C(CCCl)[C@@H]1C[C@@H]2C=C[C@H]1O2, barrier 92 kJ/mol, ΔE -54 kJ/mol
vinyl alcohol: OC1CCC=C(CCCl)O1, barrier 77 kJ/mol, ΔE -136 kJ/mol